[1,3] shift of a group, calculated reaction energy and barrier (electronic energies, gas phase; closed-shell steps only; from a machine-learned potential)

(reaction energy, barrier; kcal/mol)
- C=C/C=C(/N)OC → C=CC(C)C(N)=O: -32.7 ± 0.5, 62.2 ± 0.5
- C[C@@H]1C[C@@H](Cl)/C1=C\F → C[C@@H]1CC=C1[C@@H](F)Cl: 0.7 ± 0.6, 51.5 ± 0.6
- CBC#CC(=S)C1CCO1 → CBC#CC1=COCCS1: -24.0 ± 0.7, 50.8 ± 2.1
- CC[C@@H]1SCC(=S)C[C@H]1F → C=C1C[C@@H](F)[C@H](CC)SS1: 0.1 ± 0.7, 59.0 ± 2.1
- C=C=C(NC)N(C)C → C=C(C)C(=N)N(C)C: -32.6 ± 0.6, 72.4 ± 0.6
- CSC1(C(Cl)=C=O)CCC1 → CSC1=C(Cl)C(=O)CCC1: -36.2 ± 0.7, 46.1 ± 0.7